Calculated reactions, lowest barriers found (electronic energies, gas phase; reactants and products apart; closed-shell steps only; machine-learned potential)

reactant: C/C(=C(\CO)N=N)C(C)(C)N
product: CC(C)(N)C1(C)NN=C1CO
barrier: 163 ± 3 kJ/mol
reaction energy: -23 ± 3 kJ/mol

reactant: C/C(=C(\CO)N=N)C(C)(C)N
product: CN/N=C(CO)\C(C)=C(/C)N
barrier: 269 ± 3 kJ/mol
reaction energy: -59 ± 3 kJ/mol

reactant: C/C(=C(\CO)N=N)C(C)(C)N
product: CC(C)=C(C)/C(CO)=N\NN
barrier: 310 ± 9 kJ/mol
reaction energy: 21 ± 3 kJ/mol

reactant: CC=C=CN=S
product: S/N=C\C1=CC1
barrier: 185 ± 9 kJ/mol
reaction energy: 19 ± 9 kJ/mol

reactant: CC=C=CN=S
product: C=CC1=CN1S
barrier: 197 ± 9 kJ/mol
reaction energy: 107 ± 9 kJ/mol

reactant: CC=C=CN=S
product: CC=C=C=NS
barrier: 203 ± 9 kJ/mol
reaction energy: -26 ± 9 kJ/mol

reactant: C=C1BC(O)=C1.CC1=Nc2con1[nH]s2
product: CC1=[N+]2NSC(=N1)C(CC1=[BH-]C(O)=C1)O2
barrier: 28 ± 5 kJ/mol
reaction energy: -36 ± 9 kJ/mol

reactant: CNCC(C=N)(NC)OC
product: CN[C@]1(OC)CN(C)[C@@H]1N
barrier: 244 ± 3 kJ/mol
reaction energy: 13 ± 3 kJ/mol

reactant: CNCC(C=N)(NC)OC
product: CNCC([C-]=N)([NH2+]C)OC
barrier: 259 ± 3 kJ/mol
reaction energy: 244 ± 3 kJ/mol

reactant: CNCC(C=N)(NC)OC
product: CNC.CNCC(=O)C=N
barrier: 298 ± 3 kJ/mol
reaction energy: 35 ± 3 kJ/mol

reactant: CNCC(C=N)(NC)OC
product: C/N=C(\CNC)OC.C=N
barrier: 397 ± 9 kJ/mol
reaction energy: 63 ± 3 kJ/mol